Calculated start, saddle point and product (gas phase, no zero-point energy; machine-learned potential, ±2 kJ/mol)

CC(=N)C(C)(O)ON → C/C(N)=C(\C)O.N=O

Start (Å)
C -1.589 0.949 0.552
C -0.718 0.283 -0.468
N -1.071 -0.081 -1.635
C 0.720 -0.042 -0.064
C 1.457 1.145 0.515
O 1.415 -0.556 -1.148
O 0.666 -0.989 1.012
N 0.245 -2.285 0.605
H -2.625 0.968 0.224
H -1.254 1.974 0.715
H -1.516 0.427 1.505
H -2.046 0.139 -1.825
H 2.492 0.853 0.670
H 1.026 1.441 1.469
H 1.423 1.980 -0.182
H 0.758 -0.668 -1.854
H -0.673 -2.180 0.176
H 0.877 -2.540 -0.150

Saddle point (Å), 179 kJ/mol above the start
C -1.543 1.108 0.509
C -0.664 0.271 -0.363
N -1.148 -0.736 -1.134
C 0.733 0.302 -0.315
C 1.571 1.215 0.499
O 1.402 -0.392 -1.251
O 0.381 -1.165 1.056
N 0.077 -2.247 0.425
H -2.428 1.421 -0.043
H -1.033 2.002 0.858
H -1.863 0.531 1.377
H -2.160 -0.778 -1.099
H 2.530 0.739 0.681
H 1.097 1.420 1.454
H 1.744 2.154 -0.027
H 0.729 -0.763 -1.845
H -0.766 -1.712 -0.575
H 0.925 -2.549 -0.090

Product (Å), 128 kJ/mol from the start
C -1.621 1.083 0.695
C -0.773 0.280 -0.236
N -1.390 -0.788 -0.980
C 0.542 0.435 -0.455
C 1.481 1.383 0.198
O 1.177 -0.392 -1.341
O 0.777 -2.019 1.383
N 1.106 -2.616 0.381
H -2.464 1.527 0.160
H -1.070 1.888 1.173
H -2.038 0.446 1.479
H -2.270 -0.495 -1.383
H 2.236 0.826 0.753
H 0.973 2.053 0.884
H 1.997 1.974 -0.558
H 0.454 -0.910 -1.735
H -1.582 -1.582 -0.380
H 2.051 -2.273 0.085

Bond lengths, start to saddle to product (Å; atoms in order): C4–O7 1.43, 2.04, 3.07; N8–H17 1.02, 1.41, 2.98; N3–H17 2.80, 1.19, 1.01